Calculated reaction energies (gas phase, electronic energies; relative to separate molecules; machine-learned potential, ±0.6 kcal/mol)

C1NCC(=[S:3])C1=[C:2]=[CH2:1] → C1NCc2c1[cH:2][cH:1][s:3]2 (rearrangement): broken C1-H4; formed C1-S3, C2-H4; ΔE = -39 kcal/mol

C=C=C1C[NH:1]C[C:2]1=[S:3] → C=C=C1C[N:1]2C[C:2]12[SH:3] (rearrangement): broken N1-H4; formed N1-C2, S3-H4; ΔE = +36 kcal/mol

O=N[C:4]1=C(F)[NH:5]1.[O-]C1=[C:3]2[C:1]3(CN1)O[S+:2]32 → O=N[C@@:4]1([C@:3]23C(=O)NC[C@H:1]2O[S:2]3)C(F)=[N:5]1 (two become one): broken C1-S2, N5-H6; formed C1-H6, C3-C4; ΔE = -81 kcal/mol